Computed reactions and their energies (gas phase, electronic energies; relative to the pair in contact; products in contact)

reaction, reaction energy (kcal/mol)
C[S-].O=S(=O)(Cl)CF -> CS.O=S([O-])(Cl)=CF | +0.9 ± 0.6
C[S-].O=S(=O)(Cl)CF -> CSCF.O=S([O-])Cl | -49.3 ± 0.6
C=[O+]C.O=S(=O)(Cl)CS -> C=O.C[O+]=S(=O)(Cl)CS | +10.6 ± 0.6
COC(=O)CS(=O)(=O)Cl.[CH2-]C#N -> C=C=N.CO/C([O-])=C/S(=O)(=O)Cl | -10.3 ± 0.8
C=CCS(=O)(=O)Cl.[BH4-] -> B.C=CC[SH](=O)=O.[Cl-] | +1.5 ± 0.6
C=CCS(=O)(=O)Cl.[BH4-] -> B.C=CC.O=S([O-])Cl | -21.4 ± 0.6
C[S-].O=S(=O)(Cl)Cc1ccc(C(F)(F)F)cc1 -> CS.O=S([O-])(Cl)=Cc1ccc(C(F)(F)F)cc1 | -9.2 ± 1.2
C[S-].O=S(=O)(Cl)Cc1ccc(C(F)(F)F)cc1 -> CSS(=O)(=O)Cc1ccc(C(F)(F)F)cc1.[Cl-] | -27.3 ± 1.2
C[S-].O=S(=O)(Cl)Cc1ccc(C(F)(F)F)cc1 -> CSCc1ccc(C(F)(F)F)cc1.O=S([O-])Cl | -43.1 ± 1.2
C[S-].O=S(=O)(Cl)Cc1ccc(C(F)(F)F)cc1 -> C=S(=O)([O-])Cl.CSc1ccc(C(F)(F)F)cc1 | +6.3 ± 1.2
C=C[O-].O=S(=O)(Cl)CC(F)F -> C=CO.O=S([O-])(Cl)=CC(F)F | -6.8 ± 0.8
C=C[O-].O=S(=O)(Cl)CC(F)F -> CC=O.O=S([O-])(Cl)=CC(F)F | -13.2 ± 0.8
C=C[O-].O=S(=O)(Cl)CC(F)F -> C=COS(=O)(=O)CC(F)F.[Cl-] | -28.4 ± 0.8
C=C[O-].O=S(=O)(Cl)CC(F)F -> C=COC(F)CS(=O)(=O)F.[Cl-] | -26.3 ± 0.8
C=C[O-].O=S(=O)(Cl)CCl -> C=CO.O=S([O-])(Cl)=CCl | -10.2 ± 0.6
CC(C)CS(=O)(=O)Cl.O=P([O-])(O)O -> C=C(C)C.O=P(O)(O)O.O=S([O-])Cl | -0.3 ± 0.9
CS(=O)(=O)Cl.[Cl-] -> CCl.O=S([O-])Cl | -10.8 ± 0.4
CS(=O)(=O)Cl.[Cl-] -> C=S(=O)([O-])Cl.Cl | +19.5 ± 0.4
O=S(=O)(Cl)Cc1ccc(F)cc1.[Br-] -> O=S(=O)(Br)Cc1ccc(F)cc1.[Cl-] | +5.8 ± 0.9
O=S(=O)(Cl)Cc1ccc(F)cc1.[Br-] -> Fc1ccc(CBr)cc1.O=S([O-])Cl | -6.8 ± 1.0
O=S(=O)(Cl)Cc1ccc(F)cc1.[Br-] -> C=C1C=CC(F)=CC1Br.O=S([O-])Cl | +23.4 ± 1.0
O=S(=O)(Cl)Cc1ccc(F)cc1.[Br-] -> C=S(=O)([O-])Cl.Fc1ccc(Br)cc1 | +47.8 ± 1.0
O=S(=O)(Cl)CC1CCC1.[C-]#N -> C#N.O=S([O-])(Cl)=CC1CCC1 | -1.2 ± 0.8
O=S(=O)(Cl)CC1CCC1.[C-]#N -> N#CCC1CCC1.O=S([O-])Cl | -48.4 ± 0.8
O=S(=O)(Cl)CC1CCC1.[C-]#N -> N#C[O-].O=S(Cl)CC1CCC1 | -19.5 ± 0.8
O=S(=O)(Cl)CC1CCC1.[C-]#N -> CCCC(C#N)C=S(=O)([O-])Cl | -27.2 ± 0.8
C[S-].O=S(=O)(Cl)CCO -> CSS(=O)(=O)CCO.[Cl-] | -19.4 ± 0.6
C[S-].O=S(=O)(Cl)CCO -> CS.O=S([O-])(Cl)=CCO | +4.8 ± 0.6
C[S-].O=S(=O)(Cl)CCO -> CSCCO.O=S([O-])Cl | -32.7 ± 0.6